Computed activation energies (electronic energies, gas phase; relative to separate molecules; closed-shell steps only; from a machine-learned potential)

C=C(CC(C)P)SC
1. CS[C@@H]1CP[C@@H](C)C1; Ea = 54.3 ± 0.6 kcal/mol
2. C=C(C)SC.CC=P; Ea = 79.0 ± 2.1 kcal/mol
3. C=C([CH-]C(C)P)[SH+]C; Ea = 79.8 ± 0.6 kcal/mol
4. C.C=C(CC=P)SC; Ea = 91.3 ± 2.1 kcal/mol
C[C@@H]1CS[C@H](C)N(C)C1
1. C=CN(C)CC(C)CS; Ea = 49.4 ± 0.7 kcal/mol
2. C=C(C)CN(C)C(C)S; Ea = 80.5 ± 2.1 kcal/mol
3. CC1CSCCN(C)C1; Ea = 123.2 ± 0.8 kcal/mol
C/C(Cl)=C(/C)C1=CC1
1. C=C(Cl)C(C)=C1CC1; Ea = 38.8 ± 0.6 kcal/mol
2. C=CC1=C(C)C1(C)Cl; Ea = 40.7 ± 0.6 kcal/mol
3. C=C1CCC(Cl)=C1C; Ea = 47.2 ± 0.6 kcal/mol
4. CC(=C1C=C1)C(C)Cl; Ea = 65.7 ± 0.6 kcal/mol
5. C=C=C(C)C1=CC1.Cl; Ea = 70.4 ± 0.6 kcal/mol
COC1(S)CN1
1. COC(=S)CN; Ea = 33.5 ± 0.4 kcal/mol
2. CO.S=C1CN1; Ea = 38.4 ± 0.4 kcal/mol
3. COC1=NC1.S; Ea = 53.1 ± 0.5 kcal/mol
4. CNC(=S)OC; Ea = 59.1 ± 0.4 kcal/mol
5. CO.SC1=NC1; Ea = 62.3 ± 0.4 kcal/mol
6. C/N=C(/S)OC; Ea = 63.0 ± 0.4 kcal/mol
7. CNCC(=O)S; Ea = 72.9 ± 0.4 kcal/mol
C=CCCON
1. CC1CCON1; Ea = 55.2 ± 0.4 kcal/mol
2. C=CC=C.NO; Ea = 66.3 ± 0.5 kcal/mol
B[C@@H]1/C(=C/C)ON(C)[C@@H]1O
1. C=N[C@@H]1[OH+][BH2-][C@@H]1C(=O)CC; Ea = 31.4 ± 2.1 kcal/mol
2. [BH2-]=C1/C(=C/C)O[NH+](C)C1O; Ea = 44.8 ± 0.7 kcal/mol
3. B/C=C(\CC)ON(C)C=O; Ea = 46.7 ± 0.7 kcal/mol
C[Si](C)(C)C/N=C(\N)[O-]
1. C[Si](C)(C)C/N=C(\[NH-])O; Ea = 36.3 ± 0.6 kcal/mol
2. C[Si](C)(C)CN.N#C[O-]; Ea = 83.9 ± 0.6 kcal/mol
CSOC(C)C1(CO)CC1
1. C=S.CC(O)C1(CO)CC1; Ea = 55.3 ± 0.7 kcal/mol
2. C=CC1(CO)CC1.CSO; Ea = 61.6 ± 0.7 kcal/mol
3. C=C[C@@H](CO)[C@H](C)OSC; Ea = 70.2 ± 2.1 kcal/mol
4. CC[C@@H](C=O)[C@@H](C)OSC; Ea = 73.1 ± 0.8 kcal/mol
C=C(CCO[C@@H](C)N)[C@H](C)F
1. C=C(CCO)C(C)F.CC=N; Ea = 56.7 ± 0.8 kcal/mol
2. C[C@H](F)[C@H]1CCO[C@@H](C)NC1; Ea = 57.2 ± 0.8 kcal/mol
3. C=CC(=C)C(C)F.CC(N)O; Ea = 72.7 ± 0.8 kcal/mol
4. C[C@@H](N)OCC[C@@H]1CC[C@@H]1F; Ea = 88.5 ± 2.1 kcal/mol
CCC(C)(NC)C(C)(C)Cl
1. C=C(C)C(C)(CC)NC.Cl; Ea = 45.1 ± 0.7 kcal/mol
2. C.CC/C(=N\C)C(C)(C)Cl; Ea = 92.0 ± 2.1 kcal/mol
3. CC(C)Cl.CC/C(C)=N/C; Ea = 93.5 ± 0.7 kcal/mol
4. C/N=C(\C)C(C)(C)Cl.CC; Ea = 98.9 ± 0.7 kcal/mol
5. C.CC/C(=N/C)C(C)(C)Cl; Ea = 103.6 ± 0.7 kcal/mol
CC1=C(S)SC1.N#CC1=NOO1
1. CC1(C(=N)C2=NOO2)CSC1=S; Ea = 15.7 ± 0.8 kcal/mol
2. C[C@@]1([C@]2(C#N)NOO2)CSC1=S; Ea = 21.3 ± 0.8 kcal/mol
CC1(S)COC1=O
1. C[C@@]12CO[C@]1(O)S2; Ea = 41.4 ± 0.5 kcal/mol
2. C=C(C)S.O=C=O; Ea = 43.1 ± 0.6 kcal/mol
3. CC1(CO)SC1=O; Ea = 46.2 ± 0.5 kcal/mol
4. C=O.CC(S)=C=O; Ea = 59.9 ± 0.5 kcal/mol
5. COC(=O)C(C)=S; Ea = 75.1 ± 0.5 kcal/mol